Calculated start, saddle point and product (electronic energies, gas phase; machine-learned potential, ±3 kJ/mol)

CCOC(N)SNCN → C=NSC(N)OCC.N (loss of ammonia)

Reactant (Å):
C -2.12 -2.18 -1.41
C -2.07 -1.11 -0.34
O -0.84 -0.39 -0.35
C 0.26 -1.09 0.17
N 0.04 -1.38 1.56
S 1.74 -0.09 -0.17
N 1.48 1.14 0.98
C 1.04 2.41 0.41
N 2.12 3.07 -0.32
H -3.10 -2.66 -1.40
H -1.96 -1.74 -2.39
H -1.38 -2.96 -1.25
H -2.22 -1.54 0.65
H -2.83 -0.36 -0.51
H 0.44 -2.03 -0.37
H 0.14 -0.51 2.08
H 0.75 -2.02 1.89
H 2.33 1.27 1.51
H 0.75 3.06 1.24
H 0.16 2.19 -0.19
H 2.26 2.60 -1.21
H 1.87 4.03 -0.53

Transition state (Å), 209 kJ/mol above it:
C -2.23 -2.16 -1.40
C -2.11 -1.15 -0.28
O -0.86 -0.46 -0.32
C 0.19 -1.16 0.30
N -0.04 -1.24 1.72
S 1.74 -0.29 -0.13
N 1.59 1.07 0.88
C 0.95 2.18 0.21
N 2.23 2.96 -0.12
H -3.21 -2.64 -1.37
H -2.11 -1.67 -2.37
H -1.48 -2.94 -1.31
H -2.23 -1.61 0.70
H -2.87 -0.37 -0.39
H 0.30 -2.17 -0.11
H 0.23 -0.34 2.11
H 0.58 -1.93 2.12
H 2.66 2.08 0.56
H 0.37 2.80 0.89
H 0.39 1.95 -0.69
H 2.51 2.84 -1.09
H 2.27 3.94 0.15

Product (Å), at +42 kJ/mol:
C -2.41 -2.38 -1.27
C -2.60 -1.20 -0.33
O -1.48 -0.32 -0.30
C -0.30 -0.90 0.17
N -0.48 -1.43 1.49
S 1.01 0.36 0.02
N 0.64 1.21 1.44
C 1.28 2.28 1.69
N 3.33 2.84 -1.09
H -3.34 -2.93 -1.37
H -2.10 -2.03 -2.26
H -1.66 -3.07 -0.89
H -2.82 -1.55 0.67
H -3.43 -0.58 -0.67
H 0.03 -1.71 -0.49
H -0.51 -0.65 2.15
H 0.31 -2.01 1.74
H 4.32 2.64 -1.17
H 1.03 2.79 2.62
H 2.06 2.70 1.05
H 2.84 2.03 -1.46
H 3.14 3.61 -1.71

Changing bonds at start, saddle and product (Å; atoms numbered as listed): N7-H18 1.01, 1.51, 4.73; C8-N9 1.46, 1.53, 3.50; N9-H18 2.57, 1.19, 1.01


CN1[C@H]2NCO[C@@]2(C)[C@H]1N → CN[C@H](N)[C@@]1(C)C=NCO1

Reactant (Å):
C 0.29 0.91 -2.37
N -0.26 0.22 -1.23
C 0.59 -0.85 -0.63
N 0.24 -2.22 -0.83
C 0.31 -0.27 0.77
C 1.46 -0.12 1.72
O -0.81 -0.89 1.39
C -1.69 0.20 1.70
N -1.65 1.12 0.58
C -0.30 0.95 0.05
H -0.36 1.73 -2.66
H 0.36 0.22 -3.22
H 1.30 1.32 -2.19
H 1.64 -0.71 -0.90
H -0.73 -2.36 -0.56
H 0.35 -2.49 -1.79
H 1.83 -1.11 2.01
H 1.15 0.41 2.62
H 2.28 0.43 1.26
H -1.33 0.71 2.60
H -2.69 -0.19 1.87
H -2.28 0.78 -0.14
H 0.28 1.88 0.06

Transition state (Å), 201 kJ/mol above it:
C 0.20 0.96 -2.39
N -0.26 0.35 -1.15
C 0.52 -0.83 -0.56
N 0.04 -2.14 -0.74
C 0.35 -0.24 0.86
C 1.58 -0.16 1.72
O -0.74 -0.83 1.53
C -1.77 0.22 1.63
N -1.64 1.05 0.48
C -0.24 1.05 0.22
H -0.39 1.86 -2.58
H 0.06 0.26 -3.21
H 1.25 1.22 -2.32
H 1.55 -0.73 -0.91
H -0.83 -2.27 -0.26
H -0.01 -2.43 -1.71
H 1.91 -1.16 2.00
H 1.35 0.39 2.64
H 2.39 0.35 1.20
H -1.59 0.73 2.58
H -2.74 -0.28 1.66
H -1.41 0.32 -0.81
H 0.35 1.97 0.23

Product (Å), at -40 kJ/mol:
C -0.21 -0.01 -2.87
N -0.42 0.26 -1.46
C 0.61 -0.27 -0.58
N 0.85 -1.70 -0.60
C 0.27 0.15 0.85
C 1.38 -0.17 1.83
O -0.95 -0.51 1.22
C -1.82 0.47 1.80
N -1.28 1.78 1.50
C -0.15 1.59 0.95
H -1.01 0.44 -3.45
H -0.16 -1.07 -3.13
H 0.73 0.45 -3.18
H 1.54 0.22 -0.87
H 0.01 -2.19 -0.31
H 1.10 -2.02 -1.53
H 1.61 -1.24 1.80
H 1.08 0.11 2.84
H 2.29 0.38 1.58
H -1.88 0.34 2.88
H -2.81 0.36 1.36
H -1.32 -0.12 -1.16
H 0.48 2.42 0.63

Bond lengths, start to saddle to product (Å; atoms in order): N2-C10 1.47, 1.54, 2.77; N9-H22 1.01, 1.51, 3.27; N2-H22 2.36, 1.20, 1.01